Easiest reactions found, calculated (gas phase, no zero-point energy; reactants and products apart; from a machine-learned potential, ±2 kJ/mol)

reaction, barrier, reaction energy (kJ/mol)
C=C1NCON1.NC#CCS >> CC1=NCON1.NC#CCS  91  -59
CC(C#CCN)CN >> C=N.CC=C=CCN  217  98
CC(C#CCN)CN >> CC(=C=[C-]C[NH3+])CN  271  232
CC(C#CCN)CN >> C=C(C)C#CCN.N  281  49
CC(C#CCN)CN >> CC1CN/C1=C/CN  319  -25
CC(C#CCN)CN >> C#CC(C)CN.C=N  338  101
CC(C#CCN)CN >> CC(/C=C1\CN1)CN  394  38
C#CC1(N)C=C(C)OC1 >> C=C1OC[C@]2(N)C(=C)[C@H]12  230  20
C#CC1(N)C=C(C)OC1 >> C#C.CC1=CC(=N)CO1  252  52
C#CC1(N)C=C(C)OC1 >> C#CC(=N)COC(=C)C  289  50
C#CC1(N)C=C(C)OC1 >> C#CC1([NH3+])[C-]=C(C)OC1  312  287
C#CC1(N)C=C(C)OC1 >> C#CC1=CC(=C)OC1.N  313  39
C#CC1(N)C=C(C)OC1 >> C=C1NC12C=C(C)OC2  374  11
C#CC1(N)C=C(C)OC1 >> C#CC(=N)/C=C(/C)OC  422  59
C=CCC(N)C(C)=O >> C=CC.CC(=O)C=N  198  83
C=CCC(N)C(C)=O >> C=C1OCCCC1N  259  8
C=CCC(N)C(C)=O >> C=CCC(N)C(=C)O  295  48
C=CCC(N)C(C)=O >> C=C/C=C\N.CC=O  313  92
C=CCC(N)C(C)=O >> CC(=O)[C@H]1C[C@@H](C)N1  321  21